Isomers, calculated energies in kcal/mol (gas phase, no zero-point energy; best shapes found)

C[SiH2][C@@H]1[C@@H](Br)[C@@H]1C(=O)C=C=O  0.0
C[SiH2][C@@H]1[C@@H](Br)[C@@H]1C(O)=C=C=O  21.0 ± 0.8
C/[SiH]=C/C(Br)/C=C(\O)C=C=O  24.5 ± 0.8
C[SiH2]C[C@@H](Br)[C@H]1C(=O)C1=C=O  24.9 ± 0.8
C[SiH2][C@H](CBr)[C@@H]1C(=O)C1=C=O  26.5 ± 0.8

COC(C)(Cl)SN=S  0.0
CS1=NSC(C)(Cl)O1  0.9 ± 2.1
COC(C)(N=S)SCl  7.1 ± 2.1
CC1(Cl)OC[SH]=NS1  12.9 ± 2.1